[3+2] cycloaddition, calculated barrier and reaction energy (gas phase, electronic energies; relative to separate molecules; closed-shell steps only; ±4 kJ/mol)

barrier, reaction energy in kJ/mol
C=[N+]=[N-].COP(=O)(OC)OC>>COP1(OC)(OC)N=NCO1  198  43
C=[O+][O-].COP(=O)(OC)OCS(C)=O>>COP(=O)(OC)OCS1(C)OCOO1  -13  -71
COP(=O)(OC)OCc1ccco1.O=[O+][O-]>>COP(=O)(OC)OC[C@]12OC=C[C@H]1OOO2  14  -201
C1=C2CCON12.O=[S+]/C=C(/Br)O[O-]>>O=S=C[C@]1(Br)OO[C@@H]2N3OCC[C@@]231  50  -355
COP(=O)(OC)OCC(C)C.[N-]=[N+]=N>>COP1(OC)(OCC(C)C)N=NNO1  301  224
C=[O+][O-].COP(=O)(OC)OCCCO>>COP1(OC)(OCCCO)OCOO1  13  -101